Reactions found by calculation (gas phase, electronic energies; products apart; closed-shell steps only; ±0.02 eV)

C[S:1][CH:2](CSN)[NH2:3] → C[SH:1].NSC[CH:2]=[NH:3] (loss of methanethiol): broken S1–C2, N3–H4; formed S1–H4; Ea = 2.01 eV, ΔE 0.83 eV

CSC(N)[CH2:1][S:2][NH2:3] → CSC(N)[CH:1]=[S:2].[NH3:3] (loss of ammonia): broken C1–H4, S2–N3; formed N3–H4; Ea = 2.42 eV, ΔE 0.40 eV

CS[CH:1](N)[CH2:2][S:3]N → CS[C:1](N)=[CH2:2].N[SH:3] (fragmentation): broken C1–H4, C2–S3; formed S3–H4; Ea = 2.61 eV, ΔE 0.90 eV

CSC([NH2:1])[CH2:2]SN → CSC([NH3+:1])[CH-:2]SN ([1,3] hydrogen shift): broken C2–H3; formed N1–H3; Ea = 2.71 eV, ΔE 1.90 eV

CS[CH:1]([NH2:2])[CH2:3]SN → CS/[CH:1]=[CH:3]/SN.[NH3:2] (loss of ammonia): broken C1–N2, C3–H4; formed N2–H4; Ea = 2.76 eV, ΔE 0.71 eV

NSCC([S:2][CH3:1])[NH2:3] → NSCC([S-:2])[NH2+:3][CH3:1] ([1,3] shift of a group): broken C1–S2; formed C1–N3; Ea = 3.09 eV, ΔE 0.77 eV

* * *

C1=NN([C:2](=[CH2:1])[F:3])CO1 → C1=NN([C:2]#[CH:1])CO1.[FH:3] (loss of hydrogen fluoride): broken C1–H4, C2–F3; formed F3–H4; Ea = 2.67 eV, ΔE 1.54 eV

F[C:2](N1CO[CH:3]=[N:4]1)=[CH2:1] → F[C@:2]12N3CO[C@H:3]([CH2:1]1)[N:4]32 (rearrangement): formed C1–C3, C2–N4; Ea = 2.73 eV, ΔE 0.83 eV

C=C(F)N1N=[CH:2]O[CH2:1]1 → C=C(F)[N+]1=[CH:1]O[CH2:2][N-]1 (hydrogen shift): broken C1–H3; formed C2–H3; Ea = 2.90 eV, ΔE 1.37 eV

FC(N1CO[CH:2]=[N:3]1)=[CH2:1] → FC1=[CH:1][CH:2]2OCN1[NH:3]2 (rearrangement): broken C1–H4; formed C1–C2, N3–H4; Ea = 3.35 eV, ΔE 0.75 eV